Addition: 6 computed examples (gas phase, no zero-point energy; relative to separate molecules; closed-shell steps only; from a machine-learned potential, ±0.7 kcal/mol)

barrier, reaction energy in kcal/mol
- C1=CCC=C1.N#Cc1ccccn1 → N#CC1(C2C=CC=C2)CC=CC=N1: 46.9, +8.1
- CP(C)c1ccccn1.S → CP(C)[C@H]1C=C[C@H](S)C=N1: 50.2, +13.3
- C=P.CS(=O)(=O)c1ccccn1 → C=PO[SH](C)(=O)c1ccccn1: 51.9, +44.2
- CN(C)c1ccccn1.[SiH4] → CN(C)C1=CCC=CN1[SiH3]: 52.5, -8.4
- CCc1ccccn1.CS → CC[C@H]1N=CC=C[C@@H]1SC: 60.6, +10.7
- C#Cc1ccccn1.C#N → C#CC1=C=CC(C=N)C=N1: 101.1, +68.1